Computed reactant, transition state and product (gas phase, no zero-point energy; ±1.3 kcal/mol)

S[C@]1(Br)[C@@H]2CON21 → SC1=NOCC1Br

11
reactant, positions in Å
S 0.99 -0.22 1.99
C 0.50 -0.93 0.44
Br 1.30 -2.64 0.15
C 0.18 -0.23 -0.81
C -0.53 1.06 -0.51
O -1.43 0.36 0.38
N -0.91 -0.97 -0.02
H -0.17 0.44 2.15
H 0.53 -0.57 -1.78
H 0.04 1.83 -0.01
H -1.08 1.46 -1.36

11
transition state, 17.5 kcal/mol above the reactant
S 1.10 -0.33 1.96
C 0.37 -0.94 0.41
Br 1.13 -2.68 0.09
C 0.41 -0.06 -0.76
C -0.69 0.91 -0.59
O -1.55 0.25 0.34
N -1.08 -1.06 0.42
H 0.27 0.72 2.03
H 1.08 -0.14 -1.59
H -0.37 1.88 -0.20
H -1.27 1.05 -1.50

11
product, -48.7 kcal/mol relative to the reactant
S 1.44 -0.13 2.14
C 0.20 -0.02 0.92
Br 0.77 -2.14 -0.88
C 0.49 -0.23 -0.54
C -0.80 0.30 -1.11
O -1.75 0.19 -0.03
N -1.03 0.20 1.17
H 0.59 0.08 3.15
H 1.38 0.26 -0.90
H -0.68 1.35 -1.36
H -1.18 -0.26 -1.96

Changing bonds at start, saddle and product (Å; atoms numbered as listed): C2–Br3 1.91, 1.92, 2.83; C4–N7 1.53, 2.15, 2.33; Br3–C4 2.83, 2.84, 1.96